Calculated barriers (electronic energies, gas phase; relative to separate molecules; ±0.8 kcal/mol)

**C=C1NC1N.NCO/C=C/S**
→ NCO[C@@H](C=S)C[C@@H]1N[C@@H]1N: activation energy 22 kcal/mol  (addition)
→ C=C1[C@@H](N)N1[C@H](CS)OCN: activation energy 47 kcal/mol  (addition)